Calculated relative energies of isomers, kcal/mol (electronic energies, gas phase; best shapes found; machine-learned potential)

CC(Cl)/C(Cl)=N/N < C/C(=N/N)C(Cl)Cl < CC(N=N)C(Cl)Cl < C=C(NN)C(Cl)Cl < C/C(=[NH+]/[NH-])C(Cl)Cl
0.0, 8.3 ± 0.5, 14.5 ± 0.5, 18.5 ± 0.5, 30.6 ± 0.5

---

N=C(F)N=C=CC(F)=C=C=S < N/C(F)=N\C#CC(F)=C=C=S < N/C(F)=N\C1=C=C(F)C#CS1 < NC1(F)N=C=C=C(F)C1=C=S < NC1(F)N=C=C=C(F)C2=C1S2
0.0, 1.1 ± 0.8, 22.3 ± 0.8, 22.9 ± 0.8, 42.0 ± 0.8

---

Cn1ncc#cc1=S < C/N=N/C=C=C=C=S < C=NNC=C=C=C=S < CN1[N-]C=C=C1C#[S+] < CNN=C=C=C=C=S < CN=[N+]=C=C=C=C[S-]
0.0, 2.8 ± 0.6, 5.8 ± 0.6, 9.2 ± 0.6, 10.2 ± 2.1, 18.2 ± 0.6

---

C=C(Cl)BOC < C=C(BCl)OC < ClC1=[O+]C[BH2-]C1 < COC1(Cl)BC1
0.0, 10.4 ± 0.4, 51.2 ± 0.4, 66.6 ± 0.4

---

C=C(CCl)CC(=O)Cl < O=C(Cl)C1(CCl)CC1 < ClCC1=C(Cl)OCC1 < C=C1OCC1(Cl)CCl < ClC[C@@]12CO[C@]1(Cl)C2
0.0, 5.3 ± 0.6, 10.4 ± 0.6, 28.2 ± 0.6, 43.6 ± 0.6

---

COC1(C)C=C(N)C=N1 < COC1=C(N)C=NC1C < COC1C(N)=CN=C1C < COC1=C(C)N=CC1N < C=C1N=C[C@@H](N)[C@@H]1OC < C[C]/N=C\C(N)=C\OC
0.0, 1.6 ± 0.6, 5.7 ± 0.6, 9.0 ± 0.6, 10.2 ± 0.6, 46.0 ± 0.6

---

C/C(=C\C(N)=S)P(C)C < CP(C)C1=CC(N)SC1 < C=C(/C=C(\N)S)P(C)C < C=C([C@@H]1S[C@H]1N)P(C)C < C=C(/C=C(/N)S)P(C)C < C=C(C(S)C=N)P(C)C < C=C(C(N)C=S)P(C)C
0.0, 0.2 ± 0.6, 14.0 ± 0.6, 15.4 ± 0.6, 15.7 ± 0.6, 20.2 ± 0.6, 22.8 ± 0.6

---

C/C=N/C(C)=C\O < CC/N=C(/C)C=O < C=N/C(C)=C\OC
0.0, 4.1 ± 0.5, 22.9 ± 0.5

---

C=CC1=N[C]C(C)O1 < C=C1[C]N=C(CC)O1 < CC=C=[N+]=C=C(C)[O-] < C/C=C1\N=C=C(C)O1
0.0, 0.2 ± 2.1, 3.3 ± 2.1, 8.8 ± 2.1

---

O[C@@H]1N(P)CO[C@@]1(O)CS < O=C(CS)C(O)N(P)CO < O=CC(O)(CS)OCNP
0.0, 6.0 ± 0.7, 8.9 ± 0.7